Loss of hydrogen cyanide, calculated (gas phase, electronic energies; products apart; closed-shell steps only; ±0.6 kcal/mol)

(reaction energy, barrier; kcal/mol)
Cl/N=C\C1OO1 → C#N.O=COCl: -56.8, 29.4
C=N[C@H](C=S)[C@H]1C[C@@H]1O → C#N.O[C@H]1C[C@@H]1/C=C/S: 2.3, 33.8
C=NCN=C=C1CN1 → C#N.C=N/C=C1/CN1: -9.8, 39.4
C=NCC#CC(=C)O → C#N.C=C=CC(=C)O: -2.8, 42.2
C=NC1C=C1O → C#N.OC1=CC1: 6.2, 44.9
C=NC1C=C1O → C#N.OC1C=C1: 4.3, 51.2
CC/C(=N/OCF)C(=O)C=N → C#N.CCC(=C=O)NOCF: 30.2, 52.6
N=CC(O)(O)C(=S)CS → C#N.OC(O)=C(S)CS: 4.6, 53.4
N=CC1N=CCCO1 → C#N.C1=[NH+][CH-]CCO1: 45.9, 57.2
C/N=C1/CCCC1C#N → C#N.C=NC1=CCCC1: 30.1, 60.0
C=NN(CO)C(O)CC → C#N.CCC(O)NCO: -11.9, 64.7
CS[C@H](CP)[C@@H](C=N)C[SiH3] → C#N.CSC(CP)CC[SiH3]: 8.1, 103.7